Computed reactions, easiest found (gas phase, electronic energies; products apart; machine-learned potential, ±0.6 kcal/mol)

reaction, barrier, reaction energy (kcal/mol)
N[C@H](O)[C@](O)(Br)C(=O)O>>N.O=CC(O)(Br)C(=O)O,46.5,16.0
N[C@H](O)[C@](O)(Br)C(=O)O>>NC=O.O=C(O)C(O)Br,59.8,3.7
N[C@H](O)[C@](O)(Br)C(=O)O>>N=CC(O)(Br)C(=O)O.O,60.1,15.8